Calculated reactions, lowest barriers found (electronic energies, gas phase; reactants and products apart; from a machine-learned potential)

Reactions of NCOCN1C=CO1

| product | barrier (kJ/mol) | reaction energy (kJ/mol) |
|---|---|---|
| NCOC/N=C/C=O | 68 ± 2 | -239 ± 2 |
| NCOC/N=C\C=O | 107 ± 9 | -219 ± 2 |
| C=N.OCN1C=CO1 | 235 ± 2 | 72 ± 2 |
| NCOCN1C[C]O1 | 250 ± 2 | 137 ± 2 |

---

Reactions of O=NNCCO.OC1NNC1=S

| product | barrier (kJ/mol) | reaction energy (kJ/mol) |
|---|---|---|
| O=CNNC=S.O=NNCCO | 150 ± 4 | -112 ± 4 |
| O=NN(CCO)C(O)NNC=S | 154 ± 4 | -127 ± 4 |

---

Reactions of C#CN(N)[C@]1(C)[C@@H]2N[C@]21F

| product | barrier (kJ/mol) | reaction energy (kJ/mol) |
|---|---|---|
| C#CN(N)/C(C)=C/N[C]F | 69 ± 3 | -98 ± 3 |
| [CH]N/C(F)=C(\C)N(N)C#C | 124 ± 3 | 3 ± 3 |
| C[C@@]12N(N)[C]C[C@@]13N[C@]32F | 241 ± 3 | -43 ± 3 |

---

Reactions of COC(S)=C=C(Br)Br

| product | barrier (kJ/mol) | reaction energy (kJ/mol) |
|---|---|---|
| Br.COC(=S)C#CBr | 112 ± 2 | 39 ± 3 |
| COC(=S)C=C(Br)Br | 138 ± 2 | -112 ± 2 |
| CO.S=C=C=C(Br)Br | 167 ± 2 | 59 ± 2 |
| CC(C(=O)S)=C(Br)Br | 229 ± 2 | -166 ± 2 |
| C=O.SC#CC(Br)Br | 237 ± 2 | 64 ± 2 |

---

Reactions of CC1(F)C=C1S

| product | barrier (kJ/mol) | reaction energy (kJ/mol) |
|---|---|---|
| C/C(F)=C\[C]S | 115 ± 2 | 51 ± 2 |
| CC1=CC1=S.F | 153 ± 2 | 20 ± 2 |
| CC1=C(S)C1F | 178 ± 4 | -5 ± 2 |
| C#CC(C)(F)S | 267 ± 9 | -24 ± 2 |

---

Reactions of C=NC1(S)NO1.CS/C(F)=C/O

| product | barrier (kJ/mol) | reaction energy (kJ/mol) |
|---|---|---|
| CS[C@](F)(C=O)CN[C@]1(S)NO1 | 85 ± 4 | -126 ± 4 |